Computed reactions, easiest found (gas phase, no zero-point energy; products apart; ±0.4 kcal/mol)

{
  "reactant": "CC(C)(C)COC(=O)O",
  "reactions_kcal_mol": [
    {
      "product": "CC(C)(C)CO.O=C=O",
      "barrier": 44.2,
      "reaction_energy": 1.2,
      "type": "loss of carbon dioxide"
    }
  ]
}